Lowest calculated barriers found (gas phase, no zero-point energy; reactants and products apart; closed-shell steps only; from a machine-learned potential, ±3 kJ/mol)

reactant: CC#CC#C/C(C)=C/N
product: C=C=C=C=C/C(C)=C/N
barrier: 336 kJ/mol
reaction energy: 38 kJ/mol

reactant: C#CCC/C=[NH+]/[BH2-]C
product: C=C1CCC1NBC
barrier: 122 kJ/mol
reaction energy: -183 kJ/mol

reactant: C#CCC/C=[NH+]/[BH2-]C
product: C#CCC/C=N\BC.[H][H]
barrier: 191 kJ/mol
reaction energy: 26 kJ/mol

reactant: C#CCC/C=[NH+]/[BH2-]C
product: C#CCC/C=N/BC.[H][H]
barrier: 193 kJ/mol
reaction energy: 84 kJ/mol

reactant: C#CCC/C=[NH+]/[BH2-]C
product: C=C=C[NH+]([BH2-]C)C=C
barrier: 200 kJ/mol
reaction energy: 60 kJ/mol

reactant: C#CCC/C=[NH+]/[BH2-]C
product: C#CCCC1[NH2+][BH-]1C
barrier: 249 kJ/mol
reaction energy: -28 kJ/mol

reactant: C#CCC/C=[NH+]/[BH2-]C
product: C=C1CCC=[N+]1[BH2-]C
barrier: 304 kJ/mol
reaction energy: -136 kJ/mol

reactant: C[C@@H](CCCl)[C@](C)(N)Cl
product: CC(=N)C(C)CCCl.Cl
barrier: 95 kJ/mol
reaction energy: 60 kJ/mol

reactant: C[C@@H](CCCl)[C@](C)(N)Cl
product: C[C-](CCCl)C(C)([NH3+])Cl
barrier: 336 kJ/mol
reaction energy: 326 kJ/mol

reactant: C/C=C/C=C=S.CB(O)OC#N
product: C/C=C/C#CSC(=N)OB(C)O
barrier: 130 kJ/mol
reaction energy: -37 kJ/mol

reactant: C/C=C/C=C=S.CB(O)OC#N
product: C=CC(C=C=S)C(=N)OB(C)O
barrier: 146 kJ/mol
reaction energy: -88 kJ/mol

reactant: C/C=C/C=C=S.CB(O)OC#N
product: C/C=C(/C=C=S)C(=N)OB(C)O
barrier: 331 kJ/mol
reaction energy: -118 kJ/mol